Isomers, calculated energies in kcal/mol (electronic energies, gas phase; best shapes found)

| isomer | energy |
|---|---|
| C=C1OB(CN)C(=C)O1 | 0 |
| C=C1OB(C=N)C(C)O1 | 1 ± 1 |
| C=C1O/[B-](=C/N)C(C)=[O+]1 | 20 ± 1 |
| C=C=[B-](C=[NH2+])OC(=C)O | 39 ± 1 |
| C#C/[O+]=C(C)\[B-](O)=C/N | 64 ± 1 |

| isomer | energy |
|---|---|
| CC1(C)OCN=C(C=O)CS1 | 0 |
| CC1CSC/C(C=O)=N\CO1 | 3 ± 1 |
| C=C(C=O)/N=C\OC(C)(C)S | 9 ± 1 |
| C=N/C(C=O)=C\SC(C)(C)O | 9 ± 1 |
| C=C(C)SC/C(C=O)=N\CO | 15 ± 1 |

| isomer | energy |
|---|---|
| COC1=CCC=C(O)N1 | 0 |
| CO/C=C1\CC1C(N)=O | 15 ± 1 |
| COC#CCCC(N)=O | 20 ± 1 |
| COC#CC/C=C(\N)O | 44 ± 1 |

| isomer | energy |
|---|---|
| O=C1C=C[C@@H]2C[C@H]12 | 0 |
| C=[O+][c-]1cccc1 | 49 ± 2 |
| [C]1OC[C@@H]2C=C[C@H]12 | 67 ± 2 |
| C1=CC2C=C1OC2 | 91 ± 2 |

| isomer | energy |
|---|---|
| C/C=C1\C=CC(CC)=C1 | 0 |
| C=CC1=CC(CC)=CC1 | 2 ± 1 |
| C=CC1C=CC(CC)=C1 | 9 ± 1 |
| C=C=C1C=C(CC)CC1 | 18 ± 1 |
| CCC1=CC2=CCC1C2 | 65 ± 1 |

| isomer | energy |
|---|---|
| C=C1SSC(=S)[C@@H](CC)[C@H]1C | 0 |
| C=C(SSC=S)C(C)/C=C/C | 20 ± 1 |
| C[C@@H]1[C@H]2C(=S)SS[C@H]1C[C@H]2C | 52 ± 1 |

| isomer | energy |
|---|---|
| SC1=NCCS1 | 0 |
| SC1=NCSC1 | 2 ± 1 |
| C=NC(=S)CS | 20 ± 1 |
| C/N=C(/S)C=S | 26 ± 1 |
| C=NC1(S)CS1 | 27 ± 1 |
| C=[NH+]C1([S-])CS1 | 50 ± 1 |
| C=NC(=[SH+])C[S-] | 62 ± 1 |

| isomer | energy |
|---|---|
| C=NCC1(C=N)CSNN1 | 0 |
| C=NCN/C=C1\CSNN1 | 7 ± 1 |
| C=NCN/C=C(/[NH-])C[S+]=N | 29 ± 2 |

| isomer | energy |
|---|---|
| C/C(F)=C(/PO)C(N)=O | 0 |
| C[C@@]1(F)NC(=O)[C@H]1PO | 1 ± 1 |
| CC(N)(F)C(=C=O)PO | 8 ± 1 |
| CC(N)(F)/C(C=O)=P\O | 11 ± 1 |
| C[C@@](N)(F)[C@@H]1C(=O)P1O | 20 ± 1 |
| CC(N)(F)C1=C(O)P1O | 24 ± 1 |

| isomer | energy |
|---|---|
| N#CCC1OCNO1 | 0 |
| N=C1CC2OCN1O2 | 4 ± 1 |
| N#CC1CONCO1 | 8 ± 1 |
| N#C/C=C/OCNO | 12 ± 1 |
| N=C=CC1OCNO1 | 27 ± 1 |